Computed reactions and their energies (gas phase, no zero-point energy; reactants and products apart; closed-shell steps only)

Start: FC1=C2N[C@@H]2[C@H]1Br
1. FC1=[C-][NH+]=CC1Br; ΔE = -31.1 ± 0.5 kcal/mol

Start: C=CC1(C)CCSN1C
1. C=NSCC/C(C)=C\C; ΔE = +1.9 ± 0.6 kcal/mol
2. C=CC(=C)CCSNC; ΔE = +8.2 ± 0.6 kcal/mol
3. C=CC(C)(CCS)N=C; ΔE = +2.4 ± 0.6 kcal/mol
4. C=[C-]C1(C)CCS[NH+]1C; ΔE = +62.0 ± 0.6 kcal/mol
5. C=CC(C)(CC=S)NC; ΔE = +5.1 ± 0.6 kcal/mol
6. C=CC(C)(C=C)N(C)S; ΔE = +17.3 ± 0.6 kcal/mol

Start: CO[C@@H](Cl)[C@](C)(F)C(C)C
1. CO/C(Cl)=C(/C)C(C)C.F; ΔE = +16.4 ± 0.7 kcal/mol
2. C.CC(C)C(C)(F)C(=O)Cl; ΔE = -5.9 ± 0.7 kcal/mol

Start: BrC1BC1
1. C=CBBr; ΔE = -48.3 ± 0.3 kcal/mol
2. B/C=C/Br; ΔE = -15.8 ± 0.3 kcal/mol
3. BC(=C)Br; ΔE = -14.5 ± 0.3 kcal/mol

Start: C#CN(CP)C(C)(S)C#C
1. C#CC(C)=S.C=C=NCP; ΔE = -2.2 ± 0.7 kcal/mol
2. C#CC1(C)SC[C]N1CP; ΔE = -12.8 ± 0.7 kcal/mol
3. C#CC(C)=S.C#CNCP; ΔE = +13.7 ± 0.7 kcal/mol
4. C#CC(=C)S.C=C=NCP; ΔE = +1.7 ± 0.7 kcal/mol

Start: CO/C=C(\F)C(N)O
1. CO/C=C(\F)C=O.N; ΔE = +7.9 ± 0.6 kcal/mol
2. CO/C=C(\F)C=N.O; ΔE = +9.1 ± 0.6 kcal/mol
3. CO/C=C\F.NC=O; ΔE = +2.2 ± 0.6 kcal/mol
4. CO/C=C(/O)C(N)F; ΔE = -2.6 ± 0.6 kcal/mol

Start: CC(=N)CC(C)C=S
1. CC1=CSC(C)(N)C1; ΔE = -15.4 ± 0.6 kcal/mol
2. C=C(C)NS/C=C/C; ΔE = +14.1 ± 0.6 kcal/mol
3. C=C1CC(C)CSN1; ΔE = +0.5 ± 0.6 kcal/mol
4. C=C(C)N.CC=C=S; ΔE = +28.4 ± 0.6 kcal/mol
5. CC(=N)C/C(C)=C/S; ΔE = -0.3 ± 0.6 kcal/mol
6. C/C(N)=C\C(C)C=S; ΔE = +4.1 ± 0.6 kcal/mol

Start: CC[C@@H]1C[C@@H]1S.O=CC(P)C=O
1. CC[C@@H]1C[C@@H]1S[C@H](O)[C@@H](P)C=O; ΔE = -14.6 ± 0.9 kcal/mol
2. CCCCC=S.O=C/C(P)=C\O; ΔE = -12.6 ± 0.8 kcal/mol

Start: CC(=O)C(O)(O)F
1. CC(=O)C(=O)O.F; ΔE = +1.6 ± 0.5 kcal/mol
2. CC(O)(O)C(=O)F; ΔE = +0.2 ± 0.5 kcal/mol
3. CC(=O)C(=O)F.O; ΔE = +11.6 ± 0.5 kcal/mol
4. C=C(O)C(=O)O.F; ΔE = +7.2 ± 0.5 kcal/mol
5. C=C(O)C(O)(O)F; ΔE = +13.1 ± 0.5 kcal/mol

Start: CO/C(=C/P)C(C)C(C)(C)Cl
1. CO/C(=C/P)C(C)=C(C)C.Cl; ΔE = +18.8 ± 0.8 kcal/mol
2. CO[C@@]1([C@@H](C)C(C)(C)Cl)CP1; ΔE = +4.9 ± 0.8 kcal/mol
3. CO[C@@]1([C@H](C)C(C)(C)Cl)CP1; ΔE = +6.8 ± 0.8 kcal/mol
4. C[C@@H](P)C(=O)[C@H](C)C(C)(C)Cl; ΔE = -19.5 ± 0.8 kcal/mol
5. C[C@@H]([C@H]1OC[C@@H]1P)C(C)(C)Cl; ΔE = +6.3 ± 0.8 kcal/mol

Start: CCC1C=C1P(S)S
1. CCCC=C=P(=S)S; ΔE = -10.5 ± 0.6 kcal/mol
2. CCC1C=C1P=S.S; ΔE = +25.0 ± 0.6 kcal/mol
3. CCC1=CC/1=P\S.S; ΔE = +28.4 ± 0.6 kcal/mol

Start: BCC(=C)C(O)C(C)C
1. BCC(=C)C=O.CCC; ΔE = +11.7 ± 0.6 kcal/mol